Lowest calculated barriers found (gas phase, no zero-point energy; reactants and products apart; closed-shell steps only; machine-learned potential)

Reactions of NN1C=CC1Br.[SiH3]/C=C/CS

| product | reaction energy (kJ/mol) | barrier (kJ/mol) | kind |
|---|---|---|---|
| [SiH3]C[C@H](CS)NN1C=C[C@H]1Br | -81 ± 3 | 192 ± 3 | addition |

Reactions of C#C/C(C)=N\C#CC=C

| product | reaction energy (kJ/mol) | barrier (kJ/mol) | kind |
|---|---|---|---|
| C=CC1=C=NC(C)=C=C1 | -13 ± 9 | 92 ± 3 | ring closure (ring of 6) |

Reactions of C=C1ONC=CC1N=O

| product | reaction energy (kJ/mol) | barrier (kJ/mol) | kind |
|---|---|---|---|
| N=C[C@H]1CC(=O)[C@@H]1N=O | -148 ± 3 | 81 ± 3 | [3,3] sigmatropic shift |
| N=C[C@H]1CC(=O)[C@H]1N=O | -140 ± 3 | 93 ± 3 | [3,3] sigmatropic shift |
| C=C1ON=C[C@H]2[C@@H]1N2O | -12 ± 3 | 119 ± 3 |  |
| C=C1ONC=C/C1=N\O | -93 ± 3 | 252 ± 3 | [1,3] hydrogen shift |

Reactions of Nc1ccc(COCC(F)(F)F)cc1

| product | reaction energy (kJ/mol) | barrier (kJ/mol) | kind |
|---|---|---|---|
| C=C1C=CC(N)=CC1.O=CC(F)(F)F | 184 ± 4 | 255 ± 4 |  |
| N=C1C=CC(COCC(F)(F)F)=CC1 | 114 ± 4 | 342 ± 4 | hydrogen shift |

Reactions of CSCOCC(C)=O

| product | reaction energy (kJ/mol) | barrier (kJ/mol) | kind |
|---|---|---|---|
| C=C(C)O.CSC=O | 20 ± 2 | 241 ± 2 |  |
| CSC1(C)COCO1 | -7 ± 2 | 273 ± 3 |  |
| C=O.CSCC(C)=O | 40 ± 2 | 284 ± 2 | loss of formaldehyde |
| CSCO/C=C(\C)O | 54 ± 2 | 295 ± 2 | [1,3] hydrogen shift |
| CC(=O)C=O.CSC | 33 ± 2 | 309 ± 2 |  |
| C=C(O)COCSC | 46 ± 2 | 319 ± 2 | [1,3] hydrogen shift |

Reactions of COCCC#N.COO

| product | reaction energy (kJ/mol) | barrier (kJ/mol) | kind |
|---|---|---|---|
| COCCC(=N)OOC | -40 ± 3 | 197 ± 3 | addition |

Reactions of C=NP(C)/C(C)=C1/CO1

| product | reaction energy (kJ/mol) | barrier (kJ/mol) | kind |
|---|---|---|---|
| C#N.C/P=C(/C)C1CO1 | 27 ± 3 | 181 ± 3 | loss of hydrogen cyanide |
| C=NP(C)/C(C)=C\C=O | -123 ± 3 | 237 ± 3 |  |

Reactions of SCOCc1ccc(Cl)cc1

| product | reaction energy (kJ/mol) | barrier (kJ/mol) | kind |
|---|---|---|---|
| C=S.OCc1ccc(Cl)cc1 | 85 ± 3 | 175 ± 3 |  |
| ClC1=CCC2(C=C1)COCS2 | 69 ± 3 | 251 ± 3 |  |
| ClC1=C[C@H]2SCOC[C@@H]2C=C1 | 70 ± 3 | 288 ± 9 |  |
| C=O.SCc1ccc(Cl)cc1 | 49 ± 3 | 290 ± 3 | loss of formaldehyde |
| CS.O=Cc1ccc(Cl)cc1 | 8 ± 3 | 327 ± 3 | loss of methanethiol |
| S[C@H]1OCC2=CCC(Cl)=C[C@H]21 | 65 ± 3 | 390 ± 9 |  |